Computed activation energies (gas phase, electronic energies; from a machine-learned potential, ±3 kJ/mol)

# C=N[C@]1(N)O[C@H]2C[C@]21Br

| product | barrier (kJ/mol) | kind |
|---|---|---|
| C=N/C(N)=C(\Br)CC=O | 88 |  |
| C=N/C(N)=C(/Br)CC=O | 111 |  |
| N=C1NCO[C@H]2C[C@@]12Br | 227 |  |